Loss of ammonia: 10 computed examples (gas phase, electronic energies; closed-shell steps only; machine-learned potential, ±3 kJ/mol)

barrier in kJ/mol
- C=CC(ON)/C(C)=C\C → C=CC(=O)/C(C)=C\C.N: 276
- C[C@H](C=N)OC[C@H](O)[C@H](C)N → C=C[C@@H](O)CO[C@H](C)C=N.N: 293
- CCC(C)(CCN)C(C)=O → C=CC(C)(CC)C(C)=O.N: 320
- C[C@H](F)[C@H](N)CCN → C=C[C@@H](N)[C@H](C)F.N: 309
- C=C=C=CC(N)O → C=C=C=CC=O.N: 172
- CC[C@H](Br)[C@H](N)O → CCC(Br)C=O.N: 174
- CCC1=C(F)COC1(N)O → CCC1=C(F)COC1=O.N: 164
- COC1=C(Cl)N[C@H](C)[C@H]1N → COC1=CC(C)N=C1Cl.N: 199
- C[C@]1(N)N[SiH2]O[C@@H]1F → CC1=N[SiH2]OC1F.N: 214
- C[C@H](F)[C@H](N)CCN → CC(F)/C=C/CN.N: 308